Lowest calculated barriers found (electronic energies, gas phase; reactants and products apart; ±4 kJ/mol)

From C=C1C(C)=C=NSC=C1C=O
1. C=C1[C@](C=O)(C=S)[C@]1(C)C#N; Ea = 73 kJ/mol, ΔE = -19 kJ/mol
2. C=C1C=NSC=C(C=O)C1=C; Ea = 241 kJ/mol, ΔE = -77 kJ/mol

From C#CC(=C)C(N)CSC(C)=S
1. C[C@]12C=C=C(CS1)[C@@H](N)CS2; Ea = 155 kJ/mol, ΔE = 15 kJ/mol
2. C=C=C=C.CC(=S)SCC=N; Ea = 233 kJ/mol, ΔE = 129 kJ/mol
3. CC(=S)SCC1NC=C=C1C; Ea = 366 kJ/mol, ΔE = 77 kJ/mol

From C#CCOCC.FC1C=CON1
1. CCOC=C=C[C@H]1CON[C@@H]1F; Ea = 140 kJ/mol, ΔE = -88 kJ/mol
2. CCOC=C=C[C@H]1C[C@@H](F)NO1; Ea = 164 kJ/mol, ΔE = -105 kJ/mol

From C=C=CC(=O)Cl.C=CC(C)(S)Cl
1. CC(S)(Cl)CCCC#CC(=O)Cl; Ea = 150 kJ/mol, ΔE = -91 kJ/mol
2. C#C[C@H](CC[C@@](C)(S)Cl)C(=O)Cl; Ea = 161 kJ/mol, ΔE = -92 kJ/mol
3. C[C@H](CC#CC(=O)Cl)[C@@](C)(S)Cl; Ea = 163 kJ/mol, ΔE = -91 kJ/mol